Computed barriers for different R in [R]CCl with formonitrile oxide (electronic energies, gas phase; relative to separate molecules; closed-shell steps only; lowest routes found; machine-learned potential)

R = chloro: C#[N+][O-].ClCCl → Cl/C=N\OCCl

barrier, reaction energy (kcal/mol)
chloro: 51.5 ± 2.0, -28.1 ± 0.4
fluoro: 52.3 ± 0.4, -30.3 ± 0.4
acetyl: 52.9 ± 0.6, -24.0 ± 0.6
methyl: 54.9 ± 0.4, -24.2 ± 0.4
aminomethyl: 55.1 ± 0.5, -23.7 ± 0.5
2-hydroxyethyl: 56.9 ± 0.6, -23.0 ± 0.6
trifluoromethyl: 61.4 ± 0.6, -24.2 ± 0.6